Loss of formic acid, calculated (gas phase, no zero-point energy; products apart; closed-shell steps only; machine-learned potential, ±0.5 kcal/mol)

reaction energy in kcal/mol
N=CC1(OC=O)CN1>>N=CC1=NC1.O=CO  23
C=CSC(=O)OC(C)O>>C=CSC(C)=O.O=CO  8
CCC(N)OC=O>>C/C=C/N.O=CO  20
CCC(N)OC=O>>CCC=N.O=CO  18
C=C(C(C)=O)C(O)O>>C=CC(C)=O.O=CO  3